Lowest calculated barriers found (gas phase, no zero-point energy; products apart; ±2 kJ/mol)

reaction, barrier, reaction energy (kJ/mol)
N=C=C=C=CCO>>C#CC=C=N.C=O  187  62
N=C=C=C=CCO>>N=CC#C/C=C/O  231  -76
N=C=C=C=CCO>>C=CC#CC(=N)O  246  -117
N=C=C=C=CCO>>OCC=C=C1C=N1  252  98
N=C=C=C=CCO>>C=C=C=C=N.C=O  276  81
N=C=C=C=CCO>>N=CC#CC1CO1  295  11